[1,2] hydrogen shift, calculated (gas phase, no zero-point energy; closed-shell steps only)

(barrier, reaction energy; kJ/mol)
CCC1=CSCS1 → CCC1[C]SCS1: 245 ± 2, 167 ± 2
CC1(NO)CCC1 → CC1([NH2+][O-])CCC1: 198 ± 2, 78 ± 2
C/C=C1\CCN=N1 → C/C=C1\CC=[NH+][N-]1: 270 ± 2, 78 ± 2
C=C1CCN1CCl → C=C1CC[NH+]1[CH-]Cl: 357 ± 2, 260 ± 2
S=NC#CS → S=[N+]=C=C[S-]: 158 ± 8, -128 ± 8
CC1=CNCCC1[SiH3] → C[C@H]1[C]NCC[C@H]1[SiH3]: 260 ± 2, 151 ± 2